Calculated reactions (gas phase, no zero-point energy; relative to separate molecules; machine-learned potential)

reactant: CC(C=[CH2:4])=[CH2:3].CS(=O)[C:2]1=[CH:1]C(=O)OC1=O
product: CC1=C[CH2:4][CH:1]2C(=O)OC(=O)[C:2]2(S(C)=O)[CH2:3]1
bonds: formed C1-C4, C2-C3
barrier: 10.9 ± 1.1 kcal/mol
reaction energy: -47.7 ± 1.1 kcal/mol

reactant: C=C(C)[CH:3]=[CH2:4].CS(C1=[CH:1]C(=O)OC1=O)=[O:2]
product: C=C(C)[CH:3]1[CH:1]2C(=O)OC([O-])=C2[S+](C)[O:2][CH2:4]1
bonds: formed C1-C3, O2-C4
barrier: 31.7 ± 1.1 kcal/mol
reaction energy: -8.7 ± 1.1 kcal/mol

reactant: C=C[C:4](C)=[CH2:3].CS(C1=[CH:1]C(=O)OC1=O)=[O:2]
product: C=C[C:4]1(C)[CH:1]2C(=O)OC([O-])=C2[S+](C)[O:2][CH2:3]1
bonds: formed C1-C4, O2-C3
barrier: 38.9 ± 1.1 kcal/mol
reaction energy: -9.3 ± 1.1 kcal/mol

reactant: CP(C)C1=C[C:2](=O)[O:1]C1=O.C[SH:3]
product: CP(C)/C(=C/[C:2](=O)[S:3]C)C(=O)[OH:1]
bonds: broken O1-C2, S3-H4; formed O1-H4, C2-S3
barrier: 37.6 ± 0.8 kcal/mol
reaction energy: -7.6 ± 0.8 kcal/mol

reactant: CP(C)[C:2]1=[CH:1]C(=O)OC1=O.C[SH:3]
product: CP(C)[C@@H:2]1C(=O)OC(=O)[C@H:1]1[S:3]C
bonds: broken S3-H4; formed C1-S3, C2-H4
barrier: 40.6 ± 0.8 kcal/mol
reaction energy: -20.7 ± 0.8 kcal/mol

reactant: CP(C)[C:2]1=[CH:1]C(=O)OC1=O.C[SH:3]
product: CP(C)[C:2]1([S:3]C)C(=O)OC(=O)[CH2:1]1
bonds: broken S3-H4; formed C1-H4, C2-S3
barrier: 43.7 ± 0.8 kcal/mol
reaction energy: -19.9 ± 0.8 kcal/mol

reactant: CP(C)[C:2]1=[CH:1]C(=O)OC1=O.[CH3:3][SH:4]
product: CP(C)[C@@:2]1([SH:4])C(=O)OC(=O)[C@@H:1]1[CH3:3]
bonds: broken C3-S4; formed C1-C3, C2-S4
barrier: 68.4 ± 2.2 kcal/mol
reaction energy: -21.2 ± 0.8 kcal/mol

reactant: CP(C)[C:2]1=[CH:1]C(=O)OC1=O.S[CH3:3]
product: CP(C)[C@@H:2]1C(=O)OC(=O)[C@H:1]1[CH2:3]S
bonds: broken C3-H4; formed C1-C3, C2-H4
barrier: 74.3 ± 0.8 kcal/mol
reaction energy: -22.9 ± 0.8 kcal/mol

reactant: C[SH:3].O=C1C([SiH3])=C[C:2](=O)[O:1]1
product: C[S:3][C:2](=O)/C=C(/[SiH3])C(=O)[OH:1]
bonds: broken O1-C2, S3-H4; formed O1-H4, C2-S3
barrier: 36.2 ± 0.7 kcal/mol
reaction energy: -7.6 ± 0.7 kcal/mol

reactant: C[SH:3].O=C1C=C([SiH3])[C:2](=[O:1])O1
product: C[S:3][C:2]1([OH:1])OC(=O)C=C1[SiH3]
bonds: broken S3-H4; formed O1-H4, C2-S3
barrier: 37.4 ± 0.7 kcal/mol
reaction energy: -3.3 ± 0.7 kcal/mol

reactant: C[SH:3].O=C1OC(=O)[C:2]([SiH3])=[CH:1]1
product: C[S:3][C@@H:1]1C(=O)OC(=O)[C@H:2]1[SiH3]
bonds: broken S3-H4; formed C1-S3, C2-H4
barrier: 39.0 ± 0.7 kcal/mol
reaction energy: -20.5 ± 0.7 kcal/mol

reactant: C[SH:3].O=C1O[C:1](=[O:2])C=C1[SiH3]
product: C[S:3][C:1]1([OH:2])C=C([SiH3])C(=O)O1
bonds: broken S3-H4; formed C1-S3, O2-H4
barrier: 39.5 ± 0.7 kcal/mol
reaction energy: -4.6 ± 0.7 kcal/mol

reactant: C[SH:3].O=C1OC(=O)[C:2]([SiH3])=[CH:1]1
product: C[S:3][C:2]1([SiH3])C(=O)OC(=O)[CH2:1]1
bonds: broken S3-H4; formed C1-H4, C2-S3
barrier: 44.6 ± 0.7 kcal/mol
reaction energy: -19.6 ± 0.7 kcal/mol

reactant: CC(C)C1=CC(=O)[O:2][C:1]1=O.C[SH:3]
product: CC(C)/C(=C/C(=O)[OH:2])[C:1](=O)[S:3]C
bonds: broken C1-O2, S3-H4; formed C1-S3, O2-H4
barrier: 38.2 ± 0.8 kcal/mol
reaction energy: -6.2 ± 0.8 kcal/mol

reactant: CC(C)C1=CC(=O)O[C:2]1=[O:1].C[SH:3]
product: CC(C)C1=CC(=O)O[C:2]1([OH:1])[S:3]C
bonds: broken S3-H4; formed O1-H4, C2-S3
barrier: 39.1 ± 0.8 kcal/mol
reaction energy: -2.1 ± 0.8 kcal/mol

reactant: CC(C)[C:2]1=[CH:1]C(=O)OC1=O.C[SH:3]
product: CC(C)[C:2]1([S:3]C)C(=O)OC(=O)[CH2:1]1
bonds: broken S3-H4; formed C1-H4, C2-S3
barrier: 46.2 ± 0.8 kcal/mol
reaction energy: -19.4 ± 0.8 kcal/mol

reactant: CC(C)[C:2]1=[CH:1]C(=O)OC1=O.C[SH:3]
product: CC(C)[C@H:2]1C(=O)OC(=O)[C@@H:1]1[S:3]C
bonds: broken S3-H4; formed C1-S3, C2-H4
barrier: 49.4 ± 0.9 kcal/mol
reaction energy: -18.5 ± 0.8 kcal/mol

reactant: CC(C)C1=C[C:2](=O)[O:1]C1=O.C[SH:3]
product: CC(C)/C(=C/[CH:2]=O)C(=O)[O:1][S:3]C
bonds: broken O1-C2, S3-H4; formed O1-S3, C2-H4
barrier: 88.5 ± 2.2 kcal/mol
reaction energy: +25.0 ± 0.8 kcal/mol